Computed reactions and their energies (gas phase, electronic energies; relative to the pair in contact; products in contact; closed-shell steps only; from a machine-learned potential, ±2 kJ/mol)

{
 "reactant": "CC#CCC(C)=O.[Cl-]",
 "reactions_kj_mol": [
  {
   "product": "C.CC#CC=C=O.[Cl-]",
   "reaction_energy": 93,
   "type": "loss of methane"
  }
 ]
}
{
 "reactant": "NC(=O)CC(F)F.[Cl-]",
 "reactions_kj_mol": [
  {
   "product": "CC(F)F.N=C=O.[Cl-]",
   "reaction_energy": 35,
   "type": "loss of isocyanic acid"
  }
 ]
}